Calculated reaction energies (gas phase, electronic energies; ±0.4 kcal/mol)

reaction, reaction energy (kcal/mol)
C/C=C(/Cl)N=O >> C=C/C(Cl)=N\O  -13.3
C/C=C(/Cl)N=O >> C=C/C(Cl)=[NH+]/[O-]  -3.0
C/C=C(/Cl)N=O >> CC1ON=C1Cl  -2.3
C/C=C(/Cl)N=O >> ClC1=NOCC1  -20.6
C/C=C(/Cl)N=O >> CC=C=NOCl  42.0